Calculated reactions, lowest barriers found (gas phase, no zero-point energy; products apart, ions in contact; closed-shell steps only; from a machine-learned potential)

[BH3-][OH+]CC(=O)OC
→ BOCC(O)OC: barrier 26.0 ± 0.5 kcal/mol   reaction energy -20.9 ± 0.5 kcal/mol
→ BOCC(=O)OC.[H][H]: barrier 28.7 ± 0.5 kcal/mol   reaction energy -9.8 ± 0.5 kcal/mol  (loss of hydrogen)
→ BOCC=O.CO: barrier 36.2 ± 0.5 kcal/mol   reaction energy -4.5 ± 0.5 kcal/mol  (loss of methanol)
→ BO.COC(C)=O: barrier 69.0 ± 0.6 kcal/mol   reaction energy -37.6 ± 0.5 kcal/mol
→ [BH3-][OH+]/C=C(/O)OC: barrier 79.5 ± 0.5 kcal/mol   reaction energy +33.0 ± 0.5 kcal/mol  ([1,3] hydrogen shift)
→ COC1(O)[BH2-][OH+]C1: barrier 80.7 ± 0.5 kcal/mol   reaction energy +14.7 ± 0.5 kcal/mol
C[C@@H]1NC[C@]2(O)CC[C@H]12
→ CC1CCCC(=O)CN1: barrier 70.7 ± 0.6 kcal/mol   reaction energy -16.2 ± 0.6 kcal/mol
→ CC[C@H]1C(=O)CN[C@H]1C: barrier 73.9 ± 0.7 kcal/mol   reaction energy -15.1 ± 0.6 kcal/mol
→ CN[C@@H](C)[C@H]1CCC1=O: barrier 84.0 ± 0.7 kcal/mol   reaction energy +5.4 ± 0.6 kcal/mol
C#CC(CN)C(=O)C(C)=O
→ C#C[C@@H]1CN[C@@](C)(O)C1=O: barrier 33.8 ± 0.7 kcal/mol   reaction energy -5.2 ± 0.7 kcal/mol
→ C#CC(CN)C(=O)C(=C)O: barrier 75.4 ± 0.7 kcal/mol   reaction energy +6.5 ± 0.7 kcal/mol  ([1,3] hydrogen shift)
CN([SiH3])N1CC(=O)C1
→ CN([SiH2-])[NH+]1CC(=O)C1: barrier 53.6 ± 0.6 kcal/mol   reaction energy +46.9 ± 0.6 kcal/mol  ([1,3] hydrogen shift)
→ CN[SiH3].O=C1C=NC1: barrier 54.0 ± 0.6 kcal/mol   reaction energy -4.3 ± 0.6 kcal/mol
→ C=N[SiH3].O=C1CNC1: barrier 66.8 ± 2.1 kcal/mol   reaction energy -0.3 ± 0.6 kcal/mol
→ CN([SiH3])N1C=C(O)C1: barrier 86.6 ± 0.6 kcal/mol   reaction energy +16.3 ± 0.6 kcal/mol
CN(SN)C(N)(F)Cl
→ CN(SN)C(=N)F.Cl: barrier 13.8 ± 0.6 kcal/mol   reaction energy +9.0 ± 0.6 kcal/mol  (loss of hydrogen chloride)
→ CN(SN)C(=N)Cl.F: barrier 25.3 ± 0.6 kcal/mol   reaction energy +7.5 ± 0.6 kcal/mol  (loss of hydrogen fluoride)
→ C[NH+](SN)C(=N)F.[Cl-]: barrier 54.6 ± 0.6 kcal/mol   reaction energy +33.5 ± 0.6 kcal/mol  (loss of chloride)
→ CNC(N)(F)Cl.N=S: barrier 55.8 ± 0.6 kcal/mol   reaction energy +33.0 ± 2.1 kcal/mol
CSC(SC)C(F)C=O
→ CS.CS/C=C(/F)C=O: barrier 67.1 ± 0.7 kcal/mol   reaction energy +18.5 ± 0.6 kcal/mol  (loss of methanethiol)
→ CSC(=CC=O)SC.F: barrier 67.4 ± 0.7 kcal/mol   reaction energy +3.8 ± 0.6 kcal/mol  (loss of hydrogen fluoride)
→ CSC(SC)/C(F)=C\O: barrier 73.1 ± 0.6 kcal/mol   reaction energy +5.6 ± 0.6 kcal/mol  ([1,3] hydrogen shift)
→ CS[C@@H]1SC[C@@H](O)[C@@H]1F: barrier 76.8 ± 0.6 kcal/mol   reaction energy -13.2 ± 0.6 kcal/mol
→ CSC(C=C=O)SC.F: barrier 82.5 ± 0.7 kcal/mol   reaction energy +8.7 ± 0.6 kcal/mol  (loss of hydrogen fluoride)
→ CSS[C@@H](C)[C@H](F)C=O: barrier 83.5 ± 0.7 kcal/mol   reaction energy -8.9 ± 0.6 kcal/mol
C=C(O)OC(=S)CC=N
→ C=C=O.N=CCC(=O)S: barrier 20.2 ± 0.6 kcal/mol   reaction energy +4.1 ± 0.6 kcal/mol  (loss of ketene)
→ C=C=O.N=CCC(O)=S: barrier 51.8 ± 0.6 kcal/mol   reaction energy +5.8 ± 0.6 kcal/mol  (loss of ketene)
→ C#CO.N=CCC(=O)S: barrier 56.8 ± 0.6 kcal/mol   reaction energy +37.7 ± 0.6 kcal/mol
→ CC(=O)OC(=S)CC=N: barrier 58.2 ± 0.6 kcal/mol   reaction energy -18.2 ± 0.6 kcal/mol  ([1,3] hydrogen shift)
→ C=C(O)O/C(S)=C/C=N: barrier 60.8 ± 0.7 kcal/mol   reaction energy +7.7 ± 0.6 kcal/mol  ([1,3] hydrogen shift)
CC1=CCC(CCO)=C1
→ CC1=CC(CCO)=CC1: barrier 31.7 ± 0.4 kcal/mol   reaction energy +0.8 ± 0.4 kcal/mol  ([1,5] hydrogen shift)
→ C=C1CC=C(C)C1.C=O: barrier 47.4 ± 0.4 kcal/mol   reaction energy +25.5 ± 0.4 kcal/mol  (loss of formaldehyde)
→ CC1=CC2(CCO2)CC1: barrier 63.8 ± 0.4 kcal/mol   reaction energy +11.5 ± 0.4 kcal/mol
→ CC1=C/C(=C\CO)CC1: barrier 79.7 ± 0.4 kcal/mol   reaction energy +1.6 ± 0.4 kcal/mol  ([1,5] hydrogen shift)
→ C[C@@H]1C=C2CCO[C@@H]1C2: barrier 98.8 ± 0.4 kcal/mol   reaction energy +34.8 ± 0.4 kcal/mol